Computed reactions, easiest found (electronic energies, gas phase; products apart; closed-shell steps only; machine-learned potential)

**CSC1CCON1C**
→ C=NC(CCO)SC: activation energy 246 ± 2 kJ/mol   reaction energy -95 ± 2 kJ/mol

**CC(=C=O)N=C=C1CCO1**
→ C/C1=N/C#CCCOC1=O: activation energy 150 ± 3 kJ/mol   reaction energy -113 ± 3 kJ/mol
→ CC(=C=O)/N=C1\CCC1=O: activation energy 239 ± 3 kJ/mol   reaction energy -158 ± 3 kJ/mol
→ C/C(=C\[O-])[N+]#CC1=CCO1: activation energy 271 ± 3 kJ/mol   reaction energy +16 ± 3 kJ/mol

**COC(=N)Cc1ccc(C(F)(F)F)cc1**
→ CO/C(N)=C\c1ccc(C(F)(F)F)cc1: activation energy 275 ± 4 kJ/mol   reaction energy +47 ± 4 kJ/mol
→ CO.N#CCc1ccc(C(F)(F)F)cc1: activation energy 279 ± 4 kJ/mol   reaction energy +62 ± 4 kJ/mol
→ CO.N=C=Cc1ccc(C(F)(F)F)cc1: activation energy 357 ± 4 kJ/mol   reaction energy +152 ± 4 kJ/mol

**CCC(N)(C#CS)CCl**
→ CCC(N)(C=C=S)CCl: activation energy 193 ± 3 kJ/mol   reaction energy -59 ± 3 kJ/mol
→ C=C.NC(=C=CS)CCl: activation energy 246 ± 3 kJ/mol   reaction energy +99 ± 3 kJ/mol
→ CCCC(=N)C#CS.Cl: activation energy 258 ± 3 kJ/mol   reaction energy +42 ± 3 kJ/mol
→ CCC([NH3+])(C#CS)[CH-]Cl: activation energy 286 ± 3 kJ/mol   reaction energy +275 ± 3 kJ/mol
→ CCC(N)=C=C(S)CCl: activation energy 292 ± 9 kJ/mol   reaction energy -21 ± 3 kJ/mol

**CC1(C=S)OC(F)=CCN1S**
→ C/C(C=S)=[N+](/S)C/C=C(\[O-])F: activation energy 99 ± 3 kJ/mol   reaction energy +93 ± 9 kJ/mol
→ C/C(=C/S)N(S)/C=C\C(=O)F: activation energy 133 ± 3 kJ/mol   reaction energy -66 ± 3 kJ/mol
→ CC12CSSN1CC=C(F)O2: activation energy 184 ± 9 kJ/mol   reaction energy -94 ± 3 kJ/mol

**CCN1C(F)=CCCP1N**
→ CC/N=C(\F)CCCP=N: activation energy 147 ± 3 kJ/mol   reaction energy +103 ± 3 kJ/mol
→ C=C.NP1CCCC(F)=N1: activation energy 236 ± 3 kJ/mol   reaction energy +61 ± 3 kJ/mol
→ C=C.NP1CCC=C(F)N1: activation energy 338 ± 3 kJ/mol   reaction energy +86 ± 3 kJ/mol